Calculated relative energies of isomers, kcal/mol (gas phase, no zero-point energy; best shapes found; ±0.7 kcal/mol)

isomer,energy
CS(=O)C(N)C(=O)O,0
C[S+](O)/C(N)=C(\[O-])O,20
[CH2-][S+](O)C(N)C(=O)O,32

isomer,energy
N#CCNC(CF)C(=O)O,0
N#CCNC(CF)=C(O)O,19
N#CCN1C(CF)C1(O)O,34
OC1(O)N=C=CNC1CF,55

isomer,energy
N#CC(=C=O)C1C=C1N,0
NC(=O)C#CN=C1C=C1,22
NC1(N=C=C=C=O)C=C1,25
O=C1C#CNC2(C=C2)N1,53

isomer,energy
O=C(O)C(CCl)NB(O)O,0
OB1NC(CCl)C(O)(O)O1,10
OB(O)NC(CCl)=C(O)O,20
OB(O)N1C(CCl)C1(O)O,40